Loss of formaldehyde: 6 computed examples (gas phase, electronic energies; closed-shell steps only; machine-learned potential)

barrier in kcal/mol
- CC[C@@](O)(F)[C@@H](C)C=O → C=CC(O)(F)CC.C=O: 84.9 ± 0.7
- C=C=C1C2=C(CN1OC)C2=S → C=CC1=NCC2=C1C2=S.C=O: 25.1 ± 0.8
- C=NNC(C=O)(CCl)C(N)N → C=N/N=C(/CCl)C(N)N.C=O: 83.0 ± 2.1
- COC(=C=CCl)CN → C=O.NCC#CCCl: 53.9 ± 0.6
- CO[Si](C)(F)C1=CC1 → C=O.C[SiH](F)C1=CC1: 79.4 ± 0.6
- CCN(COOC)C(C)=S → C=O.CC/N=C(\C)SOC: 35.3 ± 2.1